Lowest calculated barriers found (gas phase, electronic energies; relative to separate molecules; products apart, ions in contact; closed-shell steps only; from a machine-learned potential)

reaction, barrier, reaction energy (kcal/mol)
CCC1(C)CSC(NC)=N1>>CCC1(C)CS/C(=N\C)N1  51 ± 1  +3 ± 1
CCC1(C)CSC(NC)=N1>>CCC(C)(CS)N=C=NC  63 ± 1  +24 ± 1
CCC1(C)CSC(NC)=N1>>CCC(CC)=NC(=S)NC  70 ± 1  +8 ± 1
CCC1(C)CSC(NC)=N1>>C=C.CNC1N=C(C)CS1  72 ± 1  +38 ± 1
CC[C@]1(CO)OCC[C@@H]1OC>>CC/C(=C/O)C(CCO)OC  73 ± 1  +6 ± 1
CC[C@]1(CO)OCC[C@@H]1OC>>C=C[C@H](OC)[C@@](O)(CC)CO  86 ± 1  +7 ± 1
CC[C@]1(CO)OCC[C@@H]1OC>>C.C=COC(C=O)(CC)CO  92 ± 1  +21 ± 1
CC[C@]1(CO)OCC[C@@H]1OC>>CCC[C@]1(CO)OCC[C@@H]1O  104 ± 1  -10 ± 1
CC[C@]1(CO)OCC[C@@H]1OC>>CC/C(=C\O)OCCCOC  120 ± 1  +19 ± 1
O/C=C1/[C]O1.O=C1CN=C1P>>O=C1CN=C(P)C12O/C2=C\O  15 ± 1  -86 ± 1
O/C=C1/[C]O1.O=C1CN=C1P>>O=C1CN=C1PC1O/C1=C\O  23 ± 1  -64 ± 1
CC1CC=C1C(=O)Br>>C=C/C(=C/C)C(=O)Br  33 ± 1  -5 ± 1
CC1CC=C1C(=O)Br>>C=C/C(=C\C)C(=O)Br  38 ± 1  -6 ± 1
CC1CC=C1C(=O)Br>>CC1CC=C1Br.[C-]#[O+]  59 ± 1  +12 ± 1
CC1CC=C1C(=O)Br>>C=CCC=C=C(O)Br  67 ± 1  +33 ± 1
CC1CC=C1C(=O)Br>>CC1CC=C(Br)C1=O  75 ± 1  -20 ± 1
CCN1OC(O)(Cl)C[SiH2]1>>CCN1OC(=O)C[SiH2]1.Cl  16 ± 1  -1 ± 1
CCN1OC(O)(Cl)C[SiH2]1>>CCN1OC(O)=C[SiH2]1.Cl  24 ± 1  +14 ± 1
CCN1OC(O)(Cl)C[SiH2]1>>CCN(O)[SiH2]CC(=O)Cl  43 ± 1  -5 ± 1
CC(C)COCO[SiH3]>>CC(C)COC=O.[SiH4]  70 ± 1  +26 ± 1
CC(C)COCO[SiH3]>>C=[O+][SiH2-].CC(C)CO  71 ± 1  +84 ± 1
CC(C)COCO[SiH3]>>C=O.CC(C)CO[SiH3]  80 ± 1  +17 ± 1
CC(C)COCO[SiH3]>>CC(C)C.O=CO[SiH3]  93 ± 2  -10 ± 1
CC(C)COCO[SiH3]>>CCC(C)OCO[SiH3]  95 ± 1  +1 ± 1
CN1NC1(C)C(=S)N=O>>C/N=[NH+]/C(C)=C(\[S-])N=O  32 ± 2  -13 ± 2
CN1NC1(C)C(=S)N=O>>CC1=NN1C.[O-]N=C=[SH+]  33 ± 2  +25 ± 2
CN1NC1(C)C(=S)N=O>>CC1=NN1C.ON=C=S  33 ± 2  +13 ± 2
CN1NC1(C)C(=S)N=O>>C=NC(C)(N)C(=S)N=O  58 ± 2  -27 ± 2
C=CC(F)SC.CC(Cl)/C=C\O>>CS[C@H](F)CC[C@@H](C=O)[C@@H](C)Cl  32 ± 1  -30 ± 1
C/C=C(\F)CN(C)[SiH2]Cl>>C=CC(=C)F.CN[SiH2]Cl  82 ± 1  +17 ± 1
C[B-]1(C(F)N=N)[NH2+]O1>>CB(N)[O-].N=[N+]=CF  50 ± 2  +9 ± 2
C[B-]1(C(F)N=N)[NH2+]O1>>C[B-]1(/C(F)=N\N)[NH2+]O1  58 ± 1  -9 ± 1
C=C(CC)N=O>>CCC1=NOC1  38 ± 1  -1 ± 1
C=C(CC)N=O>>CCC1=CN1O  71 ± 2  +36 ± 1
ONC1=C=NCC1O>>N#C[C@]1(NO)C[C@@H]1O  21 ± 2  -55 ± 2
ONC1=C=NCC1O>>O=CCNC#CNO  39 ± 2  -24 ± 2
ONC1=C=NCC1O>>ON[C@]12C=NC[C@H]1O2  48 ± 2  -48 ± 2
ONC1=C=NCC1O>>O/N=C1\C=NCC1O  61 ± 2  -73 ± 2